Lowest calculated barriers found (electronic energies, gas phase; from a machine-learned potential)

Reactions of CN=C=C(F)[SiH](C)S
* C/N=C1\S[Si@@H](C)[C@@H]1F, barrier 38.5 ± 0.6 kcal/mol; ΔE -17.1 ± 0.6 kcal/mol
* CN=C=C[Si](C)(F)S, barrier 49.4 ± 2.1 kcal/mol; ΔE -69.0 ± 0.6 kcal/mol
* CN(C#CF)[SiH](C)S, barrier 56.7 ± 0.6 kcal/mol; ΔE 12.5 ± 0.6 kcal/mol  ([1,3] shift of a group)
* CN1C=C(F)[SiH](C)S1, barrier 67.8 ± 0.6 kcal/mol; ΔE -8.1 ± 0.6 kcal/mol